Lowest calculated barriers found (gas phase, electronic energies; reactants and products apart; closed-shell steps only; machine-learned potential)

reaction, barrier, reaction energy (kJ/mol)
OCC1CSB1O>>C=CCSB(O)O,112 ± 2,-143 ± 2
OCC1CSB1O>>C=CCO.O[B-]#[S+],175 ± 2,+92 ± 2
OCC1CSB1O>>C=C1CSB1O.O,265 ± 2,+46 ± 2
OCC1CSB1O>>OCC1=[B-](O)[SH+]C1,288 ± 2,+214 ± 2
C/C(N=O)=N/S.CON=C=S>>C/C(N=O)=N/SC1=NS1.CO,97 ± 9,-43 ± 9
C[C@H](CO)[C@H](C)CCN>>C=C(C)C(C)CCN.O,296 ± 3,+36 ± 3
C[C@H](CO)[C@H](C)CCN>>C=O.CCC(C)CCN,382 ± 3,+75 ± 3
C[C@H](CO)[C@H](C)CCN>>C=N.CC(C)C(C)CO,438 ± 3,+84 ± 3